Ring opening, calculated barrier and reaction energy (electronic energies, gas phase; from a machine-learned potential, ±3 kJ/mol)

barrier, reaction energy in kJ/mol
- CC1=[S+][C-]=CC1(C)Cl → C#CS/C(C)=C(\C)Cl: 110, -95
- C[C@H]1C(O)=C(F)[C@]1(C)C#CF → C/C=C(O)\C(F)=C(\C)C#CF: 156, -37
- C/N=C1/NC(C)S1 → C/C=[NH+]\C([S-])=N\C: 145, +66
- FC1=NC(F)CN=C1 → C=N/C=C(F)\N=C\F: 182, +88
- CC1=CCC1/N=N/NO → C=C/C(C)=C/N=N/NO: 131, -53
- C=C1CC2=C1C(C)(N)CN2 → C=C=C1C(=C)NCC1(C)N: 159, -47
- FC/C=N\C1=CC1 → C=C[C]/N=C\CF: 89, -37
- C[C@]12CN[C@H]1C=CC=C2Cl → C/C1=C(Cl)/C=C\C=C/NC1: 114, -19
- O=C1C(=O)C2=C1OC2=S → O=C1C(=O)C(=C=S)C1=O: 13, -239
- CC1(Cl)SC(F)=C1C=O → C/C(Cl)=C(/C=O)C(F)=S: 97, -18
- C=C=C[C@](C)(C=C)[C@H]1CN1 → C=C=CC(C)(C=C)/C=[NH+]/[CH2-]: 203, +93
- COC1=NCC1(C)F → C=N/C(OC)=C(\C)F: 165, +33
- F[C@H]1N2CN=C(Br)[Si@H]12 → F/C=[N+]1/CN=C(Br)[SiH-]1: 93, +4
- SSC1=CC1CCl → SS[C]/C=C\CCl: 94, +13